Isomers, calculated energies in kcal/mol (gas phase, electronic energies; best shapes found; from a machine-learned potential, ±0.6 kcal/mol)

COCC1=C(C)[C@H](C)[C@@]1(C)Br  0.0
C/C=C(C)\C(COC)=C(\C)Br  0.6
COCC(C)C(C)=C=C(C)Br  11.3
COC/C(=C1/C[C@H]1C)[C@@H](C)Br  16.4

N/C=C\C(=O)P1CCOCC1  0.0
O=C1C=CNCCP1CCO  6.2
C=CP(CCO)C(=O)/C=C\N  9.9
C=CP(CCO)/C(O)=C/C=N  20.0

CC1(CS)CCNC1  0.0
C=CC(C)(CN)CS  11.0
C[C@H]1C[C@@]1(CN)CS  15.9
C[C@H]1NC[C@@]1(C)CS  17.8

FC(N=C=S)=C1CC1  0.0
FCCC#CN=C=S  0.0
FCC=C=C=NC=S  25.6
FC1CC1=C=NC=S  30.1
FCC=C=C1N=C1S  43.5

CCC1NNCN1O  0.0
C/C=C\NNCNO  18.1
CCCNNCN=O  23.5

C=C1[C@H]([SiH2]F)C[C@@]1(C)O  0.0
C=C1[C@H]([SiH3])C[C@]1(O)CF  53.6
C[C@@]12O[C@]1(CF)C[C@H]2[SiH3]  63.6

CC1(C)NC(=S)C1N  0.0
CC1(C)N=C(S)C1N  13.3
CC(C)=[NH+]/C([S-])=C/N  20.3
CC(C)=[NH+]/C([S-])=C\N  26.4

C=CC1C=PC(=C=S)N1  0.0
C=C/C=C/P=C1/SC1=N  7.0
C=CC=C=PC(=N)C=S  14.2
C=C/C=C/P1C(=N)C1=S  21.7

CC1(C)CCOC=C1ON  0.0
C=CC(C)(C)C(C=O)ON  6.2
CC1(C)CCOC=C1[NH2+][O-]  16.4

N[C@H]1CC2=C(PCC2)[C@H]1Cl  0.0
ClC1=C2PCCC2CNC1  3.9
C=C1CCP/C1=C(\Cl)CN  18.3
N/C=C(\Cl)[C@]12C[C@H]1CCP2  18.8
CC1=C(C2(Cl)CN2)PCC1  27.7